Computed barriers for different R in [R]C=CC#N with formic acid (addition) (gas phase, no zero-point energy; relative to separate molecules; lowest routes found; from a machine-learned potential, ±3 kJ/mol)

R = bromo: N#C/C=C/Br.O=CO → N=C(/C=C/Br)OC=O

| R | barrier relative to R = H (kJ/mol) | reaction energy (kJ/mol) |
|---|---|---|
| bromo | -3 | -12 |
| methoxy | -2 | -3 |
| isopropyl | -1 | -1 |
| H | 0 | -8 |
| cyclopropyl | +6 | +2 |
(R = H: 96 kJ/mol)